Loss of hydrogen chloride, calculated reaction energy and barrier (electronic energies, gas phase; products apart; closed-shell steps only; from a machine-learned potential, ±0.6 kcal/mol)

(reaction energy, barrier; kcal/mol)
CC[C@H]1C[C@@H](C)[C@@]1(Cl)OC → CCC1CC(C)=C1OC.Cl: +21, 35
Cl[C@H]1CN[C@@H]1Cl → Cl.ClC1=CNC1: +25, 37
C=NCOC1(Cl)CN=C1N → C=NCOC1=CN=C1N.Cl: +50, 65
C=C(C)CC(C)(Cl)OC → C=C(C)/C=C(\C)OC.Cl: +17, 34
C=C(Br)ON(N)Cl → C=C(Br)ON=N.Cl: -21, 11
CCC(SN)C(=O)Cl → CCC1SNC1=O.Cl: +14, 29
C[C@@H](CN)O[C@@H](C#N)[C@H](C)Cl → C/C=C(\C#N)OC(C)CN.Cl: +15, 61
C[S+]1C[C-]1Cl → C[S+]1[C-]=C1.Cl: +12, 51
C[C@H](Cl)[C@]1(CN)O[C@H]1C → C=C[C@]1(CN)O[C@H]1C.Cl: +21, 56
Cl[C@H]1CN[C@@H]1Cl → Cl.ClC1C=NC1: +18, 30
CC[C@H]1CC[C@]1(N)Cl → CCC1CCC1=N.Cl: +18, 25
C[Si](C)(Cl)CCl → C[Si](C)=CCl.Cl: +80, 82